[R]C(=C)C with water (addition): computed barriers against R (gas phase, electronic energies; relative to separate molecules; closed-shell steps only; lowest routes found; ±0.3 kcal/mol)

R = carboxymethyl: C=C(C)CC(=O)O.O → CC(CO)CC(=O)O

barrier relative to R = H, reaction energy (kcal/mol)
R = amino, 7.8, -7.7
R = methylsulfinyl, -11.4, -13.9
R = acetyl, -4.7, -10.3
R = 4-methoxyphenyl, 1.1, -9.6
R = H, 0.0, -11.3
R = 2-furyl, 2.7, -8.0
R = cyclopropyl, 1.9, -9.4
R = carboxymethyl, 0.4, -12.2
(R = H: 60.9 kcal/mol)